[4+2] cycloaddition: 6 computed examples (electronic energies, gas phase; relative to separate molecules; from a machine-learned potential, ±0.9 kcal/mol)

(barrier; kcal/mol)
N=CC1=C(N)C1.NC(P)C(=O)F>>N[C@H](P)[C@@]1(F)NC=C2C[C@]2(N)O1  26.6
Br/C=C\C1=CC1.NC=C1COC1>>N[C@H]1[C@@H]2CC2=C[C@@H](Br)C12COC2  21.5
C1=CNCC1.C=C1C2=NC12Cl>>Cl[C@]12C3=C1N2[C@H]1NCC[C@H]1C3  23.6
C=C(C#N)CN.ClC1=CCN=N1>>N#C[C@]1(CN)C[C@H]2CN1N=C2Cl  21.9
C#COCCO.C=C(O)C#CN>>NC1=C=C(O)CC(OCCO)=C1  28.7
FC1=CCCO1.S=C1NC1=S>>F[C@]12OCC[C@H]1SC1=C(N1)S2  29.2